Computed activation energies (gas phase, electronic energies; relative to separate molecules; machine-learned potential, ±0.6 kcal/mol)

C[O:1][NH:2][C@@:3]1(C=O)O[Si@H:4]1O>>C[O:1][SiH:4](O)O[C:3](C=O)=[NH:2]
broken O1–N2, C3–Si4; formed O1–Si4
Ea = 10 kcal/mol

SCO/[CH:4]=N/[CH2:3][N:2]=[NH:1]>>SCO[CH2:4]N=[CH2:3].[N:1]#[N:2]
broken N1–H5, N2–C3; formed C4–H5
Ea = 16 kcal/mol

N=NC/[N:1]=C/OC[SH:2]>>N=NC/[NH+:1]=C/OC[S-:2]
broken S2–H3; formed N1–H3
Ea = 18 kcal/mol

N=NC/N=C/[O:1][CH2:2][SH:3]>>N=NC/N=C/[OH:1].[CH2:2]=[S:3]
broken O1–C2, S3–H4; formed O1–H4
Ea = 52 kcal/mol

N=N[CH2:1]/[N:2]=C/OCS>>[NH-]/N=[CH:1]\[NH+:2]=C\OCS
broken C1–H3; formed N2–H3
Ea = 70 kcal/mol

C=C[CH:3]1C(N)=[CH:4]1.CS[C:1](N1NO1)=[S:2]>>C=C/[CH:3]=C(\N)[C@H:4]1[C@@:1](SC)(N2NO2)[S:2]1
broken C3–C4; formed C1–C4, S2–C4
Ea = 13 kcal/mol